Computed barriers and reaction energies (gas phase, electronic energies; relative to separate molecules; products apart, ions in contact; closed-shell steps only)

CN[C:1]1(C=O)C=C2CN=[C:2]21>>CN/[C:1](C=O)=C/C1=[C:2]=NC1
broken C1-C2
ΔE = -4.1 ± 2.1 kcal/mol, Ea = 9.3 ± 0.7 kcal/mol

CNC1(C=O)C=[C:1]2[CH2:2][N:3]=[C:4]12>>CNC(C=O)(C=[C:1]=[CH2:2])[C:4]#[N:3]
broken C1-C4, C2-N3
ΔE = -65.6 ± 0.7 kcal/mol, Ea = 19.6 ± 0.7 kcal/mol

CNC1(C=O)C=[C:1]2C1=N[CH2:2]2>>CNC1(C=O)C=[C:1]=C1N=[CH2:2]
broken C1-C2
ΔE = 15.5 ± 2.1 kcal/mol, Ea = 25.8 ± 0.8 kcal/mol

O=C[C:3]1([NH:2][CH3:1])C=[C:4]2CN=C12>>O=C[C:3]1=C[CH:4]2CN=C12.[CH2:1]=[NH:2]
broken C1-H5, N2-C3; formed C4-H5
ΔE = 4.3 ± 0.7 kcal/mol, Ea = 50.8 ± 0.7 kcal/mol

* * *

CC(=C=C(C)[O:1][O:2]N)CO>>CC(=C=C(C)[O-:1])CO.[NH2+]=[O:2]
broken O1-O2
ΔE = -18.9 ± 2.1 kcal/mol, Ea = 2.3 ± 0.7 kcal/mol

C[C:1](=C=[C:2](C)OON)[CH2:3][OH:4]>>C[C:1]#C[CH:2](C)OON.[CH2:3]=[O:4]
broken C1-C3, O4-H5; formed C2-H5
ΔE = 20.3 ± 0.7 kcal/mol, Ea = 47.2 ± 0.7 kcal/mol

* * *

C[N:1]1C(=[C:5]=O)[S:4][S:3][CH2:2]1>>C/[N:1]=C1\[S:4][C:5]1=O.[CH2:2]=[S:3]
broken N1-C2, S3-S4; formed S4-C5
ΔE = 32.3 ± 0.6 kcal/mol, Ea = 41.3 ± 0.6 kcal/mol

CN1C[S:1][S:2]C1=[C:3]=O>>CN1C[S:1][C:3](=O)C1=[S:2]
broken S1-S2; formed S1-C3
ΔE = -34.0 ± 0.6 kcal/mol, Ea = 43.6 ± 2.1 kcal/mol

CN1C(=[C:4]=O)[S:3][S:2][CH2:1]1>>CN(C(=[S:3])[CH:4]=O)[CH:1]=[S:2]
broken C1-H5, S2-S3; formed C4-H5
ΔE = -12.8 ± 0.6 kcal/mol, Ea = 50.8 ± 0.6 kcal/mol

CN1C(=C=O)[S:3][S:2][CH2:1]1>>CN(C(=C=O)[SH:3])[CH:1]=[S:2]
broken C1-H4, S2-S3; formed S3-H4
ΔE = -0.7 ± 0.6 kcal/mol, Ea = 55.5 ± 2.1 kcal/mol

C(=[C:3]1SSC[N:2]1[CH3:1])=[O:4]>>C(#[C:3]SSC[N:2]=[CH2:1])[OH:4]
broken C1-H5, N2-C3; formed O4-H5
ΔE = 33.5 ± 0.6 kcal/mol, Ea = 71.1 ± 0.6 kcal/mol

* * *

NC1CC[O:3][P:2]1[CH3:1]>>NC(CC[OH:3])[P:2]=[CH2:1]
broken C1-H4, P2-O3; formed O3-H4
ΔE = 33.4 ± 0.5 kcal/mol, Ea = 62.2 ± 0.5 kcal/mol

CP1OC[CH2:1][CH:2]1[NH2:3]>>CP1OC[CH:1]=[CH:2]1.[NH3:3]
broken C1-H4, C2-N3; formed N3-H4
ΔE = 12.0 ± 0.5 kcal/mol, Ea = 66.1 ± 0.5 kcal/mol

CP1C(N)[CH2:3][CH2:2][O:1]1>>CP(C(N)[CH:3]=[CH2:2])[OH:1]
broken O1-C2, C3-H4; formed O1-H4
ΔE = 7.1 ± 0.5 kcal/mol, Ea = 77.2 ± 0.5 kcal/mol

C[P:1]1[O:2]CC[CH:3]1N>>C/[P:1]=[C:3](/N)CC[OH:2]
broken P1-O2, C3-H4; formed O2-H4
ΔE = 21.3 ± 0.5 kcal/mol, Ea = 83.0 ± 0.6 kcal/mol

CP1OC[CH2:1][CH:2]1[NH2:3]>>CP(OC[CH3:1])[CH:2]=[NH:3]
broken C1-C2, N3-H4; formed C1-H4
ΔE = 12.2 ± 0.5 kcal/mol, Ea = 98.3 ± 0.5 kcal/mol

* * *

COC/[CH:1]=[NH+]/[BH2-:2]O>>COC[CH2:1]N[BH:2]O
broken B2-H3; formed C1-H3
ΔE = -40.5 ± 0.5 kcal/mol, Ea = 28.3 ± 0.5 kcal/mol

* * *

CPC(N)=[C:3]=S.NS[CH2:1][Cl:2]>>CP/C(N)=[C:3](/[S-])[Cl:2].N[S+]=[CH2:1]
broken C1-Cl2; formed Cl2-C3
ΔE = 7.9 ± 0.7 kcal/mol, Ea = 26.1 ± 0.7 kcal/mol

CPC(N)=[C:2]=S.ClCS[NH2:1]>>CP/C(N)=[CH:2]\[S-].ClC[S+]=[NH:1]
broken N1-H3; formed H3-C2
ΔE = 14.7 ± 2.1 kcal/mol, Ea = 35.3 ± 2.1 kcal/mol